Calculated barriers (gas phase, electronic energies; closed-shell steps only)

{
  "reactant": "CCC(OC)C1=C(C)[SiH2]1",
  "reactions_ev": [
    {
      "product": "CCC=C=C(C)[SiH2]OC",
      "barrier": 1.85,
      "error": 0.03
    },
    {
      "product": "C=O.CC/C=C1\\[SiH2]C1C",
      "barrier": 2.3,
      "error": 0.03,
      "type": "loss of formaldehyde"
    },
    {
      "product": "C=O.CC/C=C1/[SiH2]C1C",
      "barrier": 2.48,
      "error": 0.03,
      "type": "loss of formaldehyde"
    },
    {
      "product": "C=C.CO/C=C1\\[SiH2]C1C",
      "barrier": 2.82,
      "error": 0.03,
      "type": "loss of ethylene"
    }
  ]
}

{
  "reactant": "C#CC(C)(CO)N=C",
  "reactions_ev": [
    {
      "product": "C#N.C=C=C(C)CO",
      "barrier": 1.91,
      "error": 0.02,
      "type": "loss of hydrogen cyanide"
    },
    {
      "product": "C=C=C(C)N=C.C=O",
      "barrier": 1.99,
      "error": 0.02,
      "type": "loss of formaldehyde"
    },
    {
      "product": "C#C/C(C)=N\\C.C=O",
      "barrier": 2.08,
      "error": 0.02,
      "type": "loss of formaldehyde"
    },
    {
      "product": "C=NC1(C)COC1=C",
      "barrier": 3.38,
      "error": 0.03
    },
    {
      "product": "C#CC(C)N=C.C=O",
      "barrier": 4.19,
      "error": 0.02,
      "type": "loss of formaldehyde"
    }
  ]
}

{
  "reactant": "CC(C)(CF)CC=O",
  "reactions_ev": [
    {
      "product": "C=C(C)CF.C=CO",
      "barrier": 2.64,
      "error": 0.02
    },
    {
      "product": "C=CO.CC(C)=CF",
      "barrier": 2.81,
      "error": 0.02
    },
    {
      "product": "CC(C)(/C=C/O)CF",
      "barrier": 2.93,
      "error": 0.02,
      "type": "[1,3] hydrogen shift"
    },
    {
      "product": "C=C=O.CC(C)CF",
      "barrier": 3.51,
      "error": 0.02,
      "type": "loss of ketene"
    },
    {
      "product": "CC1(C)CC(=O)C1.F",
      "barrier": 3.7,
      "error": 0.02,
      "type": "loss of hydrogen fluoride"
    },
    {
      "product": "CC(C)(C)CF.[C-]#[O+]",
      "barrier": 3.79,
      "error": 0.03,
      "type": "loss of carbon monoxide"
    },
    {
      "product": "C=C(C)CC=O.CF",
      "barrier": 4.02,
      "error": 0.09,
      "type": "loss of fluoromethane"
    }
  ]
}

{
  "reactant": "CC1(CBr)CNC1",
  "reactions_ev": [
    {
      "product": "CC1(Br)CCNC1",
      "barrier": 2.34,
      "error": 0.02
    },
    {
      "product": "C.C=C(C=N)CBr",
      "barrier": 4.21,
      "error": 0.09,
      "type": "loss of methane"
    }
  ]
}

{
  "reactant": "[NH2+]=C1C=C(O[N+](=O)[O-])C=CC1=O",
  "reactions_ev": [
    {
      "product": "N=C1CC(=O)C=CC1=O.O=[N+]=O",
      "barrier": 3.33,
      "error": 0.04
    },
    {
      "product": "N=C1C=C(O)C=CC1=O.O=[N+]=O",
      "barrier": 4.92,
      "error": 0.04
    }
  ]
}

{
  "reactant": "CSN1C=COC1",
  "reactions_ev": [
    {
      "product": "C=[N+](/C=C\\[O-])SC",
      "barrier": 1.06,
      "error": 0.02,
      "type": "ring opening"
    },
    {
      "product": "C1=NCOC1.C=S",
      "barrier": 1.66,
      "error": 0.02
    }
  ]
}

{
  "reactant": "S=C=NC1CCNOC1",
  "reactions_ev": [
    {
      "product": "C1=CCONC1.N#CS",
      "barrier": 2.12,
      "error": 0.03
    },
    {
      "product": "C1=CONCC1.N#CS",
      "barrier": 2.31,
      "error": 0.03
    },
    {
      "product": "N=CCC(CO)N=C=S",
      "barrier": 2.53,
      "error": 0.09
    },
    {
      "product": "NCCC(C=O)N=C=S",
      "barrier": 2.58,
      "error": 0.09
    },
    {
      "product": "C=C(CC[NH2+][O-])N=C=S",
      "barrier": 2.8,
      "error": 0.03
    },
    {
      "product": "C1=CONCC1.N=C=S",
      "barrier": 2.94,
      "error": 0.03
    },
    {
      "product": "C=C(CCNO)N=C=S",
      "barrier": 3.47,
      "error": 0.03
    }
  ]
}

{
  "reactant": "CC(F)N(C)C#N",
  "reactions_ev": [
    {
      "product": "C=CN(C)C#N.F",
      "barrier": 2.29,
      "error": 0.02,
      "type": "loss of hydrogen fluoride"
    },
    {
      "product": "C=CF.CN=C=N",
      "barrier": 2.72,
      "error": 0.02
    },
    {
      "product": "CN1[C]NCC1F",
      "barrier": 3.28,
      "error": 0.02
    },
    {
      "product": "C=CF.CNC#N",
      "barrier": 3.53,
      "error": 0.02
    },
    {
      "product": "C/C=N/C#N.CF",
      "barrier": 3.71,
      "error": 0.02,
      "type": "loss of fluoromethane"
    }
  ]
}